Easiest reactions found, calculated (electronic energies, gas phase; reactants and products apart; closed-shell steps only; from a machine-learned potential)

From CC(C)(C#N)C#CCF
* C=C=C(F)C(C)(C)C#N, reaction energy -1.3 ± 0.6 kcal/mol, activation energy 66.4 ± 0.6 kcal/mol
* CC1(C)C(=N)C1=C=CF, reaction energy 42.9 ± 0.7 kcal/mol, activation energy 68.9 ± 0.6 kcal/mol
* C#N.CC(C)=C=C=CF, reaction energy 32.0 ± 0.6 kcal/mol, activation energy 76.4 ± 0.6 kcal/mol
* C=C(C)C#CCF.[C-]#[NH+], reaction energy 39.6 ± 0.6 kcal/mol, activation energy 89.6 ± 0.6 kcal/mol
* C#CCF.C=C(C)C#N, reaction energy 23.5 ± 0.6 kcal/mol, activation energy 107.8 ± 0.6 kcal/mol

From NO[C@@]1(O)O[C@@H]1C#CF
* NOC(=O)C(O)C#CF, reaction energy -27.8 ± 0.6 kcal/mol, activation energy 27.6 ± 0.6 kcal/mol
* NOC(=O)OC=C=CF, reaction energy -43.7 ± 0.6 kcal/mol, activation energy 36.8 ± 0.7 kcal/mol
* NOC(=O)C=C=C(O)F, reaction energy -48.3 ± 0.6 kcal/mol, activation energy 50.3 ± 0.6 kcal/mol

From CO/C(Cc1cccs1)=N/CCC(=O)O
* C=C/N=C(\Cc1cccs1)OC.O[C]O, reaction energy 70.9 ± 1.1 kcal/mol, activation energy 92.7 ± 1.1 kcal/mol

From C#CC=C=NC.NN(Cl)C(=O)O
* C/N=C1\C=C(OC(=O)N(N)Cl)C1, reaction energy -28.8 ± 0.9 kcal/mol, activation energy 44.3 ± 0.9 kcal/mol

From O=C1CSP1.OC1=NCC1Br
* O=C1[C@@H](Br)CN1[C@@]1(O)CSP1, reaction energy -27.8 ± 0.8 kcal/mol, activation energy -1.6 ± 0.8 kcal/mol
* O=CCSPOC1=NCC1Br, reaction energy -22.3 ± 0.8 kcal/mol, activation energy 52.4 ± 0.8 kcal/mol

From CO/C(CO)=N\CP(C)C
* COC1(NCP(C)C)CO1, reaction energy 20.3 ± 0.7 kcal/mol, activation energy 40.0 ± 0.7 kcal/mol
* CO/C(=C\O)NCP(C)C, reaction energy 11.1 ± 0.7 kcal/mol, activation energy 65.8 ± 0.7 kcal/mol
* C.CP(C)/C=N\C(=O)CO, reaction energy -0.9 ± 0.7 kcal/mol, activation energy 67.8 ± 0.7 kcal/mol
* C.CP(C)/C=N/C(=O)CO, reaction energy -2.4 ± 0.7 kcal/mol, activation energy 71.0 ± 0.7 kcal/mol
* C=C(/N=C/P(C)C)OC.O, reaction energy 13.7 ± 0.7 kcal/mol, activation energy 96.8 ± 0.7 kcal/mol

From C/N=C(/CN(C)C)OC
* C.C=NC(=O)CN(C)C, reaction energy 1.8 ± 0.6 kcal/mol, activation energy 71.4 ± 0.7 kcal/mol

From CC1NSC1=O.OC/N=C(/O)P
* CC(NS)C(=O)OC/N=C(/O)P, reaction energy -22.8 ± 0.8 kcal/mol, activation energy 30.0 ± 0.8 kcal/mol

From CO/C(C)=N\Cc1ccncc1
* C.CC(=O)/N=C/c1ccncc1, reaction energy -5.1 ± 0.8 kcal/mol, activation energy 69.4 ± 0.8 kcal/mol

From OCC(F)(Cl)CBr
* Cl.OC/C(F)=C/Br, reaction energy 23.7 ± 0.5 kcal/mol, activation energy 56.2 ± 0.5 kcal/mol
* Cl.O/C=C(/F)CBr, reaction energy 21.3 ± 0.5 kcal/mol, activation energy 60.9 ± 0.5 kcal/mol
* Cl.O/C=C(\F)CBr, reaction energy 17.5 ± 0.5 kcal/mol, activation energy 61.7 ± 0.5 kcal/mol
* Cl.OC/C(F)=C\Br, reaction energy 24.7 ± 0.5 kcal/mol, activation energy 63.3 ± 0.5 kcal/mol
* OC(F)(CCl)CBr, reaction energy -8.0 ± 0.5 kcal/mol, activation energy 66.2 ± 0.5 kcal/mol
* OCC(Cl)(Br)CF, reaction energy 4.9 ± 0.5 kcal/mol, activation energy 66.3 ± 0.5 kcal/mol
* F.O/C=C(/Cl)CBr, reaction energy 14.1 ± 0.5 kcal/mol, activation energy 68.3 ± 0.5 kcal/mol
* F.OC/C(Cl)=C\Br, reaction energy 19.5 ± 0.5 kcal/mol, activation energy 70.1 ± 0.5 kcal/mol

From CO/C(C[N+](=O)[O-])=N/CC1CC1
* CO/C(CON=O)=N/CC1CC1, reaction energy 1.8 ± 0.8 kcal/mol, activation energy 65.5 ± 0.9 kcal/mol
* C=[N+]([O-])O/C(=N\CC1CC1)OC, reaction energy 18.3 ± 0.8 kcal/mol, activation energy 72.4 ± 0.8 kcal/mol
* C=[N+]([O-])OC.O=C=NCC1CC1, reaction energy 14.4 ± 0.8 kcal/mol, activation energy 88.5 ± 0.8 kcal/mol
* C=[N+]=C(CN([O-])OC1CC1)OC, reaction energy 56.2 ± 2.2 kcal/mol, activation energy 96.6 ± 2.2 kcal/mol

From C=NC1=C(F)C(O)CC1
* O[C@@H]1CCC2=NC[C@]21F, reaction energy 13.1 ± 0.6 kcal/mol, activation energy 49.3 ± 0.6 kcal/mol
* C/N=C1/CCC(O)=C1F, reaction energy -8.8 ± 0.6 kcal/mol, activation energy 75.9 ± 0.6 kcal/mol
* C=[N+]=C1CC[C@@H]([O-])[C@@H]1F, reaction energy 62.5 ± 2.1 kcal/mol, activation energy 76.0 ± 2.1 kcal/mol
* C=N[C@@H]1CC[C@H]2O[C@@]12F, reaction energy 6.2 ± 0.6 kcal/mol, activation energy 77.3 ± 0.6 kcal/mol
* C=NC1(/C(F)=C\O)CC1, reaction energy 21.9 ± 0.6 kcal/mol, activation energy 83.6 ± 2.1 kcal/mol
* C=N/C(=C\F)CCC=O, reaction energy 8.5 ± 0.6 kcal/mol, activation energy 88.3 ± 0.6 kcal/mol